Isomers by computed energy, kcal/mol (gas phase, electronic energies; best shapes found; from a machine-learned potential)

C/C=C1\CC=CN1 < C=C/C=N/C=C/C < C=C=C/N=C/CC < C=C=CN/C=C/C
0.0, 11.1 ± 0.5, 29.0 ± 0.5, 33.4 ± 0.5

C[C@@]12CCC[C@@H](CN1)C2=O < C[C@@H]1C(=O)[C@@H]2CC[C@H]1NC2 < CC1=CCCC(CN)C1=O < C[C@@]12CCC[C@]1(CN)C2=O
0.0, 1.2 ± 0.7, 2.1 ± 0.7, 32.0 ± 0.7

C=C1P=COC1=O < O=C=C1CP1C=O < O=C=C1CP=CO1 < C=C1C(=O)P1C=O
0.0, 30.9 ± 0.5, 32.9 ± 0.5, 44.6 ± 0.5

C=[NH+]C(=O)C/C(OC)=C(\[NH-])F < COC1=C(F)NOC(CN)=C1 < COC1=C(F)NOC2(CN2)C1
0.0, 19.7 ± 2.1, 28.6 ± 2.1